Calculated relative energies of isomers, kJ/mol (electronic energies, gas phase; best shapes found; machine-learned potential, ±2 kJ/mol)

CC(=O)NCC=S  0
CC(=O)N/C=C/S  2
CC1=NCC(S)O1  9
C/C(O)=N\CC=S  61
CC1=NCCSO1  68
C/C(O)=[NH+]/C=C\[S-]  92
C=C(O)NCC=S  112
C=CSOC(C)=N  123

O=C1SC1=C=C=S  0
O=C1C(=S)C1=C=S  38
[O-]C(=C=C=S)C#[S+]  64
S=C=C=C1OC1=S  95

O=C1CCC(S)O1  0
O=C(O)CCC=S  27
O=C(O)C/C=C/S  33
O=C1CCCSO1  62
C=CSOC(=C)O  224

Cc1ccns1  0
C/C(S)=C/C#N  47
CC(=S)CC#N  61
C=C(S)CC#N  75
C=C=NC(C)=S  164
CC(=S)C1C=N1  223

CC1=CC(=S)CCC(C)O1  0
C=CCC/C(S)=C/C(C)=O  35
C=CCC/C(S)=C\C(C)=O  41
C=CCCC(=S)CC(C)=O  41
C=CC/C=C(\S)CC(C)=O  50
C=CCSC(=C)CC(C)=O  64
C=CC/C=C1\CC(C)(O)S1  77
C=CC/C=C1\CC(C)OS1  105
C=CCCC1(S)CC(=C)O1  131

C[C@@]1(F)S[C@H]1/C(Cl)=C1\CCO1  0
C=C(F)C(S)/C(Cl)=C1\CCO1  28
C=C(F)[C@@H]1S[C@]1(Cl)[C@@H]1CCO1  34

NCCC(=S)Cl  0
C=C(Cl)SCN  18
NC/C=C(/S)Cl  28
N[C@@H]1C[C@]1(S)Cl  52

CCC/C=C\C(=S)CF  0
FCC(=S)CC1CCC1  18
FC/C(S)=C\C1CCC1  33
FC[C-]1CC2CCC2[SH+]1  173
FC[C-]1CC2CC(C2)[SH+]1  187

CC/C=C/C(=S)C#N  0
N=C1C(=S)C[C@@H]2C[C@H]12  18
C=C(C)CC(=S)C#N  19
C=CCCC(=S)C#N  29
N#CC(=S)CC1CC1  53
N=C=C1C[C@@H]2C[C@@H]2S1  85

CS(=O)(=O)C1(S)CS1  0
CS(=O)(=O)C(=S)CS  13
CS(=O)(O)=C([S-])C=[SH+]  136
CS(=O)(O)=C1CSS1  189
C=S(=O)(O)C(=S)CS  208